[R]c1ccccn1 with diazomethane ([3+2] cycloaddition): calculated barriers against R (gas phase, electronic energies; relative to separate molecules; lowest routes found; machine-learned potential, ±0.8 kcal/mol)

R = aminomethyl: C=[N+]=[N-].NCc1ccccn1 → NC[C@]12CN=N[C@H]1C=CC=N2

barrier, reaction energy (kcal/mol)
methylsulfinyl: 21, -8
methoxymethyl: 23, -6
H: 24, -6
oxiranyl: 24, -5
aminomethyl: 25, -7